Loss of formaldehyde, calculated barrier and reaction energy (electronic energies, gas phase; relative to the pair in contact; products in contact; from a machine-learned potential, ±0.7 kcal/mol)

barrier, reaction energy in kcal/mol
COCOCN(C)C.O=[N+]=O → C=O.C=[N+](C)C.CO[N+](=O)[O-]: 1.2, -31.1
COCOCN.O=[N+]=O → C=O.C=[NH2+].CO[N+](=O)[O-]: 7.4, -16.1
COCOCOC(C)=O.[OH-] → C=O.CC(=O)[O-].COCO: 20.4, -43.5
COCOCOC(F)(F)F.[Br-] → C=O.COCBr.[O-]C(F)(F)F: 35.0, 13.0